Partners for CC(=O)OC(=O)Cc1ccncc1: lowest computed barriers found (gas phase, electronic energies; reactants and products apart; closed-shell steps only; from a machine-learned potential, ±1.1 kcal/mol)

| partner | products | barrier (kcal/mol) | reaction energy (kcal/mol) |
|---|---|---|---|
| formonitrile oxide | CC(=O)O/C=N\OC(=O)Cc1ccncc1 | 26.8 | -28.7 |
| phosphine | CC(=O)P.O=C(O)Cc1ccncc1 | 55.6 | -0.4 |
| 1,3-butadiene | CC(=O)OC(=O)C[C@@]12C=CN=C[C@@H]1CC=CC2 | 37.0 | -10.7 |
| ammonia | CC(=O)OC(N)(O)Cc1ccncc1 | 30.9 | -11.6 |
| nitrone | CC(=O)OC(=O)C[C@@]12C=CN=C[C@@H]1CN(C)O2 | 20.5 | -1.1 |
| methylborane | CBOC(=O)Cc1ccncc1.CC=O | 10.0 | -33.7 |